Calculated reactions (gas phase, no zero-point energy; relative to separate molecules; closed-shell steps only; machine-learned potential)

reactant: C1CC1[CH:1]=[CH2:2].[SiH4:3]
product: C1CC1[CH2:1][CH2:2][SiH3:3]
bonds: broken Si3–H4; formed C1–H4, C2–Si3
barrier: 50.5 ± 0.4 kcal/mol

reactant: C=C[CH:1]1C[CH2:2]1.[SiH4:3]
product: C=C[CH:1](C[CH3:2])[SiH3:3]
bonds: broken C1–C2, Si3–H4; formed C1–Si3, C2–H4
barrier: 60.5 ± 2.1 kcal/mol

reactant: C=C[CH:1]1CC1.[SiH4:2]
product: C=C[C:1]1([SiH3:2])CC1.[H:3][H:4]
bonds: broken C1–H3, Si2–H4; formed C1–Si2, H3–H4
barrier: 74.4 ± 0.5 kcal/mol

reactant: C=[CH:1]C1CC1.[SiH4:2]
product: C=[C:1](C1CC1)[SiH3:2].[H:3][H:4]
bonds: broken C1–H3, Si2–H4; formed C1–Si2, H3–H4
barrier: 76.7 ± 0.5 kcal/mol

reactant: C1CC1[CH:1]=[CH2:2].[SiH4:3]
product: C1CC1[CH:1]([CH3:2])[SiH3:3]
bonds: broken Si3–H4; formed C1–Si3, C2–H4
barrier: 80.3 ± 0.5 kcal/mol

reactant: CS[CH:1]=[CH2:2].[SiH4:3]
product: CS[CH2:1][CH2:2][SiH3:3]
bonds: broken Si3–H4; formed C1–H4, C2–Si3
barrier: 48.8 ± 0.4 kcal/mol

reactant: CS[CH:1]=[CH2:2].[SiH4:3]
product: CS[CH:1]([CH3:2])[SiH3:3]
bonds: broken Si3–H4; formed C1–Si3, C2–H4
barrier: 54.3 ± 0.4 kcal/mol

reactant: COc1ccc(C=[CH2:1])[cH:2]c1.[SiH4:3]
product: COC1=C[CH:2]([SiH3:3])/C(=C\[CH3:1])C=C1
bonds: broken Si3–H4; formed C1–H4, C2–Si3
barrier: 40.5 ± 0.8 kcal/mol

reactant: C=Cc1c[cH:2]c(OC)c[cH:1]1.[SiH4:3]
product: C=CC1=C[CH2:2]C(OC)=C[CH:1]1[SiH3:3]
bonds: broken Si3–H4; formed C1–Si3, C2–H4
barrier: 47.7 ± 0.8 kcal/mol

reactant: C=C[c:1]1cc[c:2](OC)cc1.[SiH4:3]
product: C=C[C@@H:1]1C=C[C@@:2](OC)([SiH3:3])C=C1
bonds: broken Si3–H4; formed C1–H4, C2–Si3
barrier: 51.9 ± 0.8 kcal/mol

reactant: COc1ccc([CH:2]=[CH2:1])cc1.[SiH4:3]
product: COc1ccc([CH:2]([CH3:1])[SiH3:3])cc1
bonds: broken Si3–H4; formed C1–H4, C2–Si3
barrier: 57.7 ± 0.8 kcal/mol

reactant: CN(C)C.FC(F)(F)[O:3][CH:1]=[CH2:2]
product: CN(C)C.FC(F)(F)[OH:3].[CH:1]#[CH:2]
bonds: broken C1–O3, C2–H4; formed O3–H4
barrier: 45.4 ± 0.8 kcal/mol

reactant: C[N:3](C)[CH3:4].FC(F)(F)O[CH:2]=[CH2:1]
product: C[N:3](C)[CH2:1][CH:2](OC(F)(F)F)[CH3:4]
bonds: broken N3–C4; formed C1–N3, C2–C4
barrier: 73.1 ± 0.8 kcal/mol

reactant: C[N:3](C)[CH3:4].FC(F)(F)O[CH:2]=[CH2:1]
product: C[N:3](C)[CH:2](OC(F)(F)F)[CH2:1][CH3:4]
bonds: broken N3–C4; formed C1–C4, C2–N3
barrier: 78.2 ± 0.8 kcal/mol

reactant: C[N:3](C)[CH3:4].OC[CH:2]=[CH2:1]
product: C[N:3](C)[CH2:1][CH:2](CO)[CH3:4]
bonds: broken N3–C4; formed C1–N3, C2–C4
barrier: 74.2 ± 0.6 kcal/mol

reactant: CN(C)[CH3:3].[CH2:1]=[CH2:2]
product: CN(C)[CH2:3][CH2:1][CH3:2]
bonds: broken C3–H4; formed C1–C3, C2–H4
barrier: 56.5 ± 0.4 kcal/mol

reactant: C=[CH2:1].C[N:2](C)[CH3:3]
product: C=[CH:1][CH3:3].C[NH:2]C
bonds: broken C1–H4, N2–C3; formed C1–C3, H4–N2
barrier: 104.0 ± 0.4 kcal/mol